[R]CN with methyl vinyl ether (addition): computed barriers for 15 substituents R (gas phase, no zero-point energy; relative to separate molecules; closed-shell steps only; lowest routes found; machine-learned potential, ±3 kJ/mol)

R = formyl: C=COC.NCC=O → COC(C)NCC=O

barrier, reaction energy (kJ/mol)
- aminomethyl  209  -94
- ethyl  214  -85
- H  216  -91
- silyl  217  -93
- formyl  222  -93
- cyclobutyl  223  -86
- carbamoyl  228  -88
- difluoromethyl  229  -89
- carboxymethyl  232  -84
- methylthio  237  -82
- trifluoromethyl  240  -83
- cyanomethyl  241  -86
- mercapto  242  -86
- acetamido  248  -87
- acetyl  251  -85